[1,4] hydrogen shift, calculated barrier and reaction energy (gas phase, no zero-point energy; closed-shell steps only)

(barrier, reaction energy; kcal/mol)
C/N=C(\NC)C(=S)CN | C=[NH+]/C(NC)=C(\[S-])CN | 54.8 ± 0.7 | 13.3 ± 0.7
N#CC(S)C(=C(Cl)Cl)N(N)S | N#CC(S)/C(C(Cl)Cl)=[N+](\N)[S-] | 30.1 ± 0.8 | -4.9 ± 0.8
NC(S)=C=C(OP)C1CO1 | [NH2+]=C(S)/C=C(/O[PH-])C1CO1 | 21.2 ± 0.7 | 4.9 ± 2.1
C=C1S[SiH2]CC1C | CC1=[S+][SiH-]CC1C | 59.6 ± 0.5 | 37.3 ± 0.5
C=C(C)C(=C=NC)CC | C=C(C)C(C#[N+][CH2-])CC | 70.2 ± 0.6 | 25.5 ± 0.6
C=C1N(S)N(C)CC1(C)F | CC1=[N+]([S-])N(C)CC1(C)F | 24.1 ± 0.7 | -11.5 ± 0.7